Calculated relative energies of isomers, kJ/mol (gas phase, electronic energies; best shapes found; from a machine-learned potential, ±3 kJ/mol)

C=C(N)C1(F)NCCO1 < C=C(N)/C(F)=N/CCO < C/C(N)=C(F)/N=C/CO < NC1=C(F)N(CCO)C1
0, 30, 35, 156